Isomers by computed energy, kcal/mol (gas phase, electronic energies; best shapes found; ±0.7 kcal/mol)

C[C@H]1O[C@@H](C)C(=N)N=C1S  0.0
CCC(=N)/N=C(/S)C(C)=O  3.7
CCC1=NOC(C)C(S)=N1  28.4
C/C=C1/NOC(C)C(=S)N1  31.8
C/C=C1\N=C(S)C(C)ON1  40.5
CCC1=N[C@]2(S)C[C@@H]2ON1  55.6
C/C=C1\[N-]C(S)=C(C)O[NH2+]1  83.5